Loss of methanol: 12 computed examples (gas phase, no zero-point energy; products apart; closed-shell steps only)

barrier, reaction energy in eV
CNC(O)(CS)OC>>CNC(=O)CS.CO  1.69 ± 0.02  -0.07 ± 0.02
C=C[C@](C)(CC)O[C@@H](O)OC>>C=CC(C)(CC)OC=O.CO  1.78 ± 0.02  0.13 ± 0.02
COC(O)OC#CC(O)=S>>CO.O=COC#CC(O)=S  1.92 ± 0.03  0.46 ± 0.03
CO[C@H]1/C(=C\N)[C@@H]1F>>CO.N=CC1=CC1F  1.95 ± 0.02  0.89 ± 0.02
C/C=C(\OC)C(Cl)C=O>>CC=C=C(Cl)C=O.CO  2.61 ± 0.03  1.16 ± 0.03
CCC(OC)/C(C)=C/N>>C/C=C/C(C)=C/N.CO  2.89 ± 0.03  0.59 ± 0.03
COCC(C)C(N)=C=C=O>>C=C(C)C(N)=C=C=O.CO  3.01 ± 0.03  0.69 ± 0.03
C/C=C1\CC1OC>>CC=C1C=C1.CO  3.05 ± 0.01  1.51 ± 0.01
COCC(F)CBr>>C=C(F)CBr.CO  3.12 ± 0.02  0.69 ± 0.02
COC(C)(Cl)C1CC1>>C=C(Cl)C1CC1.CO  3.20 ± 0.02  1.00 ± 0.02
COC(C)(F)CCCO>>C=C(F)CCCO.CO  3.29 ± 0.03  1.21 ± 0.03
COCC1=C(C)C(C)CC1>>C=C1CCC(C)=C1C.CO  3.61 ± 0.02  0.37 ± 0.02